Addition, calculated (electronic energies, gas phase; relative to the pair in contact; machine-learned potential, ±0.5 kcal/mol)

barrier, reaction energy in kcal/mol
C=[O+]C.CC(=O)O → COC[OH+]C(C)=O: 1, 0
O=CCO.[CH2-]C#N → N#CCC([O-])CO: 6, -15
COC(C)=O.[C-]#N → COC(C)([O-])C#N: 11, +7
C=CC(C)=O.[CH2-]C#N → C#C[N-]C(C)(O)C=C: 43, +24
COCC=O.O=[N+]=O → C[OH+]CC(=O)[N+](=O)[O-]: 44, -27
CC=O.O=[N+]=O → C=CO[N+](=O)O: 47, +24